Calculated reactions, lowest barriers found (gas phase, no zero-point energy; relative to separate molecules; ±0.03 eV)

From C=CC=C.CC(=O)CN=C=N

| product | barrier (eV) | reaction energy (eV) |
|---|---|---|
| C=CC(C)N(C#N)CC(C)=O | 1.37 | -0.91 |
| CC(=O)CN1CC=CCC1=N | 1.71 | -1.62 |